Loss of chloromethane, calculated barrier and reaction energy (gas phase, no zero-point energy; products apart, ions in contact; closed-shell steps only; from a machine-learned potential, ±0.5 kcal/mol)

barrier, reaction energy in kcal/mol
- COC1(Cl)ONC(=O)O1 → CCl.O=c1[nH]oc(=O)o1: 61, -11
- COC(F)(Cl)[SiH2]C → CCl.C[SiH2]C(=O)F: 67, -5
- CN1COCCC1(O)CCl → CCl.CN1COCCC1=O: 69, -1
- [OH+]=CCCl → C#[O+].CCl: 78, +37
- CC(=[OH+])CCl → CC#[O+].CCl: 79, +11
- N=C(Cl)CCl → CCl.N#CCl: 104, +20
- C/C(CCl)=[NH+]\[B-](F)(F)F → CC#[N+][B-](F)(F)F.CCl: 110, +21